Ring opening: 5 computed examples (electronic energies, gas phase; closed-shell steps only)

barrier, reaction energy in kJ/mol
- CC1=NCC1(C)P → C=N/C(C)=C(/C)P: 147 ± 2, 6 ± 2
- C[C@@H]1C=C[C@@H]1CO → C/C=C\C=C\CO: 153 ± 1, -52 ± 1
- CC[C@@H]1C(=S)C=C1[C@H](C)Cl → CC/C=C(\C=C=S)C(C)Cl: 139 ± 3, -1 ± 3
- CNC(=O)C1NN1 → CN/C([O-])=C\[NH+]=N: 171 ± 3, 24 ± 2
- CC1=C2C(C1)CC2(C)C → C=C(C)C1=CCC1(C)C: 111 ± 2, -130 ± 2